[1,3] hydrogen shift, calculated (gas phase, no zero-point energy; closed-shell steps only; from a machine-learned potential)

(barrier, reaction energy; kcal/mol)
- CC(=O)OC(C)S(C)(=O)=O → CC(=O)OC(C)=S(C)(=O)O: 69.4 ± 0.7, 51.4 ± 0.7
- CC(=[OH+])Br → C=C([OH2+])Br: 74.5 ± 0.3, 31.4 ± 0.3
- CC(C)(C)CC(=[OH+])C(N)=O → CC(C)(C)CC(=[OH+])C(=N)O: 62.4 ± 0.7, 13.9 ± 0.7
- CC(=O)OC(CC(C)C)C(C)C → C=C(O)OC(CC(C)C)C(C)C: 74.5 ± 0.5, 28.7 ± 0.5
- CC(=C=C(O)NN)NCP → C/C(=C\C(O)=N\N)NCP: 40.7 ± 0.7, -35.0 ± 0.7
- CC1=C(O)NN[SiH]1O → CC1=C([OH2+])[N-]N[SiH]1O: 70.7 ± 0.6, 65.9 ± 0.6